Calculated reactions, lowest barriers found (gas phase, electronic energies; closed-shell steps only)

{
 "reactant": "CN1OCCC(=O)C1=O",
 "reactions_kj_mol": [
  {
   "product": "C/N=C(\\O)C(=O)CC=O",
   "barrier": 268,
   "reaction_energy": -100,
   "error": 3
  },
  {
   "product": "C=NC(=O)C(=O)CCO",
   "barrier": 274,
   "reaction_energy": -79,
   "error": 3
  },
  {
   "product": "C=CC(=O)C(=O)N(C)O",
   "barrier": 286,
   "reaction_energy": 27,
   "error": 3
  },
  {
   "product": "C=NOCCC(O)=C=O",
   "barrier": 290,
   "reaction_energy": 149,
   "error": 3
  },
  {
   "product": "CN1OCC=C(O)C1=O",
   "barrier": 295,
   "reaction_energy": -8,
   "error": 3,
   "type": "[1,3] hydrogen shift"
  }
 ]
}

{
 "reactant": "CCC1(C(=O)C(=O)O)NO1",
 "reactions_kj_mol": [
  {
   "product": "CC[C@]1([C@]2(O)OC2=O)NO1",
   "barrier": 153,
   "reaction_energy": 104,
   "error": 3
  },
  {
   "product": "CCC(=O)NC(=O)C(=O)O",
   "barrier": 172,
   "reaction_energy": -308,
   "error": 9
  },
  {
   "product": "CCC(=N)OC(=O)C(=O)O",
   "barrier": 196,
   "reaction_energy": -231,
   "error": 9
  }
 ]
}